Calculated reactions, lowest barriers found (gas phase, electronic energies)

**NC[NH2+]CC1CC1**
  [NH3+]CNCC1CC1   ΔE +6.3 ± 0.5 kcal/mol, Ea = 28.8 ± 0.5 kcal/mol
  C=C(C)C[NH2+]CN   ΔE -6.6 ± 0.5 kcal/mol, Ea = 75.1 ± 2.1 kcal/mol